[1,3] shift of a group, calculated (electronic energies, gas phase; closed-shell steps only)

barrier, reaction energy in kcal/mol
C=C=C1C(C)=C(OC)SC1O | C=C=C1C(O)SC(=O)C1(C)C | 49.5 ± 2.2 | -26.2 ± 0.8
COC(N)=C=C=O | CC(=C=O)C(N)=O | 52.5 ± 0.5 | -31.6 ± 0.5
OCC=C=C(O)Br | OCC(O)C#CBr | 66.5 ± 0.5 | 4.2 ± 0.5
C[BH2-]/[NH+]=C/CCl | BNC(C)CCl | 40.1 ± 0.5 | -28.3 ± 0.4
CC(O)=C=CF | CC#CC(O)F | 66.0 ± 0.4 | -5.2 ± 0.4
CC[C@]1(C(=O)CC=O)C[C@@H]1C | CCC1=C(CC=O)OC(C)C1 | 60.4 ± 2.0 | -7.3 ± 0.5
CC#C[C@]1(F)C[C@H]1CCl | CC(F)=C=C1CC1CCl | 70.9 ± 0.6 | 8.8 ± 0.6
C=C(C)O/C(CCS)=C1\CN1 | C=C(C)OC1(CCS)CC1=N | 36.9 ± 2.1 | -5.4 ± 0.8
CC(=C=O)C(N)Cl | C/C(=C\Cl)C(N)=O | 37.8 ± 0.5 | -19.3 ± 0.5
OC1(C#COCBr)CO1 | OC1=C=C(OCBr)OC1 | 35.9 ± 0.7 | -21.4 ± 0.6
C=C1CCCC1F | FCC1=CCCC1 | 63.2 ± 0.5 | 0.3 ± 0.5
OC/C(Br)=C\Br | C=C(Br)C(O)Br | 74.4 ± 0.5 | -5.0 ± 0.4
CCO/C(F)=N/C | CCN(C)C(=O)F | 57.0 ± 0.5 | -23.0 ± 0.5
CC(CC=O)S(C)(=O)=O | COS(C)(=O)=CCC=O | 99.6 ± 0.7 | 57.8 ± 0.6
B[C@H]1C[C@@H]1N | [NH2+]=CC1[BH2-]C1 | 17.9 ± 0.4 | -9.9 ± 0.3